Computed reactions, easiest found (gas phase, electronic energies; relative to separate molecules; products apart, ions in contact; closed-shell steps only; from a machine-learned potential)

product, barrier, reaction energy (kJ/mol)

From CC(=C=NS)N(C)C
CN(C)C(C)(S)C#N	70 ± 9	-139 ± 2  ([1,3] shift of a group)
[CH2-]/[N+](C)=C(C)\C=N/S	141 ± 2	47 ± 2  ([1,4] hydrogen shift)
C=NC.CC#CNS	228 ± 2	127 ± 2

From C/N=C(\CC(C)F)ON
CC(F)CC(=O)N(C)N	197 ± 3	-130 ± 3  ([1,3] shift of a group)
C/N=C(\CC(C)F)[NH2+][O-]	241 ± 3	96 ± 3  ([1,2] shift of a group)
C=CC/C(=N\C)ON.F	263 ± 3	72 ± 3  (loss of hydrogen fluoride)
C=NC(=C)ON.CCF	386 ± 9	145 ± 3

From COC(Cl)=C=C(C)N
COC#CC(C)=[NH2+].[Cl-]	86 ± 2	49 ± 2  (dissociation)
CC(=N)C#CCl.CO	205 ± 2	95 ± 3  (loss of methanol)
C/C(N)=C(/C)C(=O)Cl	244 ± 2	-209 ± 2  ([1,3] shift of a group)
C=O.CC(N)C#CCl	245 ± 3	103 ± 2  (loss of formaldehyde)

From CCC(F)(CN)SCCO
CCC(F)([S-])C[NH2+]CCO	280 ± 3	46 ± 3  ([1,4] shift of a group)
C=CSC(F)(CC)CN.O	281 ± 3	43 ± 3  (loss of water)
C=CO.CCC(F)(S)CN	294 ± 3	75 ± 3
CC/C(F)=C/N.OCCS	304 ± 3	75 ± 3
CCC(N)(F)CSCCO	309 ± 3	-35 ± 3
C=O.CCC(F)(CN)SC	359 ± 9	76 ± 3  (loss of formaldehyde)

From CC1=C(N)N=CC1C
CC1=C(C)C(N)=NC1	103 ± 2	-43 ± 2  ([1,5] hydrogen shift)
CC1=CC(C)N=C1N	158 ± 2	-38 ± 2  ([1,5] shift of a group)
CC1(C)C=CN=C1N	207 ± 2	-19 ± 2  ([1,5] shift of a group)
CC1=C([NH-])[NH+]=CC1C	254 ± 2	160 ± 2  ([1,3] hydrogen shift)
C[C@@H]1C(N)=N[C@H]2C[C@H]21	300 ± 2	22 ± 2
C=C1C(N)=NCC1C	304 ± 3	-15 ± 2  ([1,5] hydrogen shift)

From CCNN1CC1=C=C(F)Br
C=C(/C=C(/F)Br)/N=N/CC	60 ± 3	-204 ± 3
CC=N.F/C(Br)=C/C1=NC1	145 ± 3	-124 ± 3

From COC1(C)OCCN=C1Cl
C=O.CC1=C(Cl)NCCO1	241 ± 3	84 ± 3  (loss of formaldehyde)
C=N/C(Cl)=C(\C)OC.C=O	260 ± 3	155 ± 3  (retro-[4+2] cycloaddition)
CC1=C(Cl)N=CCO1.CO	264 ± 3	87 ± 3  (loss of methanol)
C=C1OCCN=C1Cl.CO	276 ± 3	83 ± 3  (loss of methanol)
Cl.[C-]#[N+]CCOC(=C)OC	285 ± 3	160 ± 3  (loss of hydrogen chloride)
C=C(OC)/C(Cl)=N\CCO	288 ± 3	71 ± 3
CO/C(C)=C(\Cl)NCC=O	351 ± 3	61 ± 3

From C=C1C(=O)C1Br.CC(Cl)(Br)BO
C=C1[C@@H](Br)[C@@]1(Br)OB(O)[C@H](C)Cl	45 ± 4	-259 ± 4
C=C1[C@@H](Br)[C@@H]1OB(O)[C@@](C)(Cl)Br	59 ± 4	-258 ± 4  (addition)
C[C@@](Cl)(Br)BOC[C@H]1C(=O)[C@H]1Br	215 ± 4	-84 ± 4  (addition)